Calculated start, saddle point and product (gas phase, electronic energies; from a machine-learned potential, ±3 kJ/mol)

C=C(C)c1cccs1.[NH4+] → C=C(C)C1=[S+]CC=C1.N (hydrogen transfer between molecules)

Reactant (Å):
C -2.169 -0.891 -0.905
C -0.835 -0.971 -1.015
C -0.139 -2.241 -1.410
C 0.026 0.184 -0.731
C 1.371 0.169 -0.439
C 1.882 1.451 -0.089
C 0.920 2.425 -0.135
S -0.598 1.795 -0.633
H -2.672 0.027 -0.628
H -2.792 -1.746 -1.121
H 0.522 -2.596 -0.619
H 0.471 -2.085 -2.299
H -0.865 -3.021 -1.619
H 1.971 -0.728 -0.474
H 2.915 1.647 0.154
H 1.042 3.485 0.020
N -0.101 0.580 2.325
H 0.469 0.032 2.964
H -0.602 -0.038 1.684
H 0.502 1.190 1.745
H -0.766 1.142 2.851

Transition state (Å), 69 kJ/mol above it:
C -2.264 -1.065 -1.535
C -0.950 -1.216 -1.319
C -0.234 -2.508 -1.590
C -0.144 -0.108 -0.811
C 1.242 -0.148 -0.584
C 1.735 1.028 -0.061
C 0.725 1.982 0.256
S -0.801 1.400 -0.384
H -2.778 -0.130 -1.350
H -2.859 -1.883 -1.913
H 0.243 -2.892 -0.687
H 0.540 -2.378 -2.347
H -0.936 -3.256 -1.948
H 1.843 -1.015 -0.804
H 2.777 1.205 0.160
H 0.905 3.049 0.170
N 0.292 1.538 2.944
H 1.147 1.471 3.484
H -0.220 0.671 3.067
H 0.554 1.782 1.531
H -0.267 2.282 3.347

Product (Å), at 50 kJ/mol:
C -2.252 -1.172 -1.784
C -0.949 -1.355 -1.502
C -0.217 -2.617 -1.858
C -0.193 -0.298 -0.847
C 1.218 -0.347 -0.619
C 1.693 0.757 0.004
C 0.673 1.752 0.358
S -0.884 1.119 -0.258
H -2.774 -0.255 -1.545
H -2.822 -1.947 -2.276
H 0.220 -3.082 -0.975
H 0.585 -2.419 -2.568
H -0.902 -3.327 -2.313
H 1.819 -1.188 -0.928
H 2.732 0.918 0.253
H 0.864 2.741 -0.065
N 0.323 2.117 3.482
H 1.207 2.181 3.973
H -0.199 1.384 3.946
H 0.575 1.870 1.461
H -0.167 2.979 3.685

Bond lengths, start to saddle to product (Å; atoms in order): N17-H20 1.03, 1.46, 2.05; C7-H20 2.29, 1.30, 1.11